Isomers, calculated energies in kcal/mol (electronic energies, gas phase; best shapes found; ±0.6 kcal/mol)

isomer,energy
CCCOC(=C=C=O)NC,0.0
CCCOC#CC(=O)NC,12.9
CCCOC#C/C(O)=N\C,25.4

isomer,energy
N[Si](N)(S)OC1CC1,0.0
NO[Si](N)(S)C1CC1,53.1
NO[Si]([NH3+])([S-])C1CC1,57.5

isomer,energy
C=C(S)CC(=N)F,0.0
CC1(F)NCC1=S,13.7
F[C@]12C[C@@]1(S)CN2,32.6
CNC1(F)CC1=S,34.8

isomer,energy
C=C(C)S[SiH2]/C(N)=C\S,0.0
C=C(C)S[C@]1(N)[SiH2][C@H]1S,36.0
C=C(C)SC(=N)[SiH2][CH-][SH2+],66.8